Retro-[4+2] cycloaddition, calculated reaction energy (gas phase, no zero-point energy; products apart; closed-shell steps only; ±3 kJ/mol)

reaction energy in kJ/mol
CC1=CSN=CC1S → C#N.C/C(C=S)=C/S: 85
COC1(C)OCSC=C1C → C=O.CO/C(C)=C(\C)C=S: 130
FCC1=C=CCCO1 → C#CC(=O)CF.C=C: 22
CC1=CN=C=CC1 → C#CC.C=CC#N: -17
O=C1N=C=C(Br)CO1 → C=C(Br)C#N.O=C=O: -258
O=C1N=C=C(Br)CO1 → C=O.O=C=NC#CBr: 49
NNC1=C=C(O)CPC1 → C=C(C#CO)NN.C=P: 225
CN1C=C(S)CC(C)(C)O1 → C=C(S)/C=N/C.CC(C)=O: -59
OC1CCC=C=C1CCl → C=CC#CCCl.C=CO: 70
FCC1=C=CCCO1 → C=CC#CCF.C=O: 28
CCC1=C=C(O)OC(S)(Br)N1 → CCC#CC(=O)O.N=C(S)Br: -56
CC1(O)CCNC=C1N → C/C(O)=C(\N)C=N.C=C: 120